Isomers, calculated energies in kcal/mol (electronic energies, gas phase; best shapes found; machine-learned potential, ±0.7 kcal/mol)

| isomer | energy |
|---|---|
| C=C(C(C)=N)/C(=C/F)CC | 0.0 |
| C=C1C(CC)=C(F)C1(C)N | 8.9 |
| C=C=C(CC)/C(F)=C(\C)N | 12.7 |
| C=C=C(CC)/C(F)=C(/C)N | 13.8 |
| CCC1=C(F)[C@@]2(C)N[C@@]12C | 31.8 |

---

| isomer | energy |
|---|---|
| N#CCC(=N)OC(=O)Cl | 0.0 |
| O=C(Cl)OC1=NC=NC1 | 3.7 |
| N=C1CN=C(C(=O)Cl)O1 | 3.8 |
| [C-]#[N+]CC(=N)OC(=O)Cl | 23.8 |
| N=C(OC(=O)Cl)C1C=N1 | 40.1 |

---

| isomer | energy |
|---|---|
| C=C/C=C(\C(C)=O)C(=O)P(C)C | 0.0 |
| C=C1OCCC=C1C(=O)P(C)C | 1.3 |
| C=C=C/C(C(=O)P(C)C)=C(/C)O | 18.3 |
| C=CCC1(C(=O)P(C)C)CC1=O | 26.8 |

---

| isomer | energy |
|---|---|
| CCC(CCN)C(C)=N | 0.0 |
| C=C(N)C(CC)CCN | 3.8 |
| C=C([NH3+])[C-](CC)CCN | 68.8 |